Computed reactions, easiest found (electronic energies, gas phase)

BCN1CC12CC2=O

| product | barrier (kJ/mol) | reaction energy (kJ/mol) |
|---|---|---|
| B/C=N/CC1=C(O)C1 | 141 ± 2 | +5 ± 2 |

CCC1(N=O)NSCO1

| product | barrier (kJ/mol) | reaction energy (kJ/mol) |
|---|---|---|
| CCC1(N[O-])N=[S+]CO1 | 130 ± 3 | +28 ± 3 |
| CCC(=N)OCSN=O | 176 ± 9 | -45 ± 3 |
| CCC1([N-]O)N[S+]=CO1 | 197 ± 3 | +170 ± 9 |